[R]C1OC1C: calculated barriers for 5 substituents R (gas phase, electronic energies; closed-shell steps only; lowest routes found; from a machine-learned potential, ±0.05 eV)

R = amino: C[C@H]1O[C@H]1N → CCC(N)=O

R,barrier relative to R = H / eV,reaction energy / eV
vinyl,0.19,-1.11
H,0.00,-0.96
acetoxy,0.20,-1.31
methoxy,0.19,-1.79
amino,0.17,-1.67
(R = H: 2.62 eV)